Computed reactions and barriers (gas phase, no zero-point energy; reactants and products apart)

CO[CH2:1][N:2](C)N=[O:3]>>CO[CH2:1][O:3]/N=[N:2]/C
broken C1–N2; formed C1–O3
barrier 206 ± 2 kJ/mol, energy change 8 ± 2 kJ/mol

CO[CH2:1][N:2](C)[N:3]=O>>CO/[CH:1]=[N:2]\C.O=[NH:3]
broken C1–H4, N2–N3; formed N3–H4
barrier 233 ± 2 kJ/mol, energy change 104 ± 9 kJ/mol

C[N:2]([CH2:1][O:4]C)[N:3]=O>>C[N:2]=[CH2:1].C[O:4][N:3]=O
broken C1–O4, N2–N3; formed N3–O4
barrier 248 ± 2 kJ/mol, energy change 117 ± 2 kJ/mol

C[N:1](CO[CH3:3])[N:2]=O>>C[NH:1]CO[CH2:3][N:2]=O
broken N1–N2, C3–H4; formed N1–H4, N2–C3
barrier 321 ± 9 kJ/mol, energy change 32 ± 2 kJ/mol

C[N:2](N=[O:3])[CH2:1][O:4][CH3:5]>>C/[N:2]=N/[O:3][CH3:5].[CH2:1]=[O:4]
broken C1–N2, O4–C5; formed O3–C5
barrier 339 ± 2 kJ/mol, energy change 73 ± 2 kJ/mol

---

C=[C:1]=[C:2](O)[SiH3].COC/[N:3]=[CH:4]/Cl>>C=[C:1]1[C@:2](O)([SiH3])[N:3](COC)[C@@H:4]1Cl
formed C1–C4, C2–N3
barrier 114 ± 3 kJ/mol, energy change -114 ± 3 kJ/mol

C=C=C(O)[SiH3:1].Cl/C=N/C[O:3][CH3:2]>>C=C=C(O)[SiH2:1][O:3]C/N=C/Cl.[CH4:2]
broken Si1–H4, C2–O3; formed Si1–O3, H4–C2
barrier 270 ± 3 kJ/mol, energy change -195 ± 3 kJ/mol

---

N/[CH:1]=[C:2](\F)NO.c1cc(N=[CH2:3])[n:4]s1>>N[C@H:1]1[C@:2](F)(NO)[CH2:3]N=C2C=CS[N:4]21
formed C1–N4, C2–C3
barrier 65 ± 4 kJ/mol, energy change -121 ± 4 kJ/mol

N/[CH:1]=C(\F)[NH:2]O.c1cc([N:4]=[CH2:3])ns1>>N[CH:1](/C(F)=[N:2]\O)[CH2:3][NH:4]c1ccsn1
broken N2–H5; formed C1–C3, H5–N4
barrier 76 ± 4 kJ/mol, energy change -155 ± 4 kJ/mol

N/C=C(\F)[NH:1]O.c1cc([N:3]=[CH2:2])ns1>>N/C=C(\F)[N:1](O)[CH2:2][NH:3]c1ccsn1
broken N1–H4; formed N1–C2, H4–N3
barrier 125 ± 4 kJ/mol, energy change -93 ± 4 kJ/mol

C=N[c:3]1ccs[n:4]1.ON/[C:2](F)=C/[NH2:1]>>C=N[C@:3]1([C@:2](F)(C=[NH:1])NO)C=CS[NH:4]1
broken N1–H5; formed C2–C3, H5–N4
barrier 148 ± 4 kJ/mol, energy change 16 ± 4 kJ/mol

ON/[C:2](F)=C/[NH2:1].c1cc([N:4]=[CH2:3])ns1>>ON[C:2](F)(C=[NH:1])[N:4](c1ccsn1)[CH3:3]
broken N1–H5; formed C2–N4, H5–C3
barrier 168 ± 4 kJ/mol, energy change -99 ± 4 kJ/mol

C=Nc1ns[cH:3][cH:2]1.ON/C(F)=C/[NH2:1]>>C=NC1=NS[CH:3]([NH:1]/C=C(\F)NO)[CH2:2]1
broken N1–H4; formed N1–C3, H4–C2
barrier 249 ± 4 kJ/mol, energy change 11 ± 4 kJ/mol

---

C=C/C(=C/[CH:2](O)[OH:3])[OH:1]>>C=CC(/C=[CH:2]\O)=[O:1].[OH2:3]
broken O1–H4, C2–O3; formed O3–H4
barrier 167 ± 1 kJ/mol, energy change 1 ± 1 kJ/mol

C=C/C(O)=C/[CH:1]([OH:2])[OH:3]>>C=C/C(O)=C/[CH:1]=[O:3].[OH2:2]
broken C1–O2, O3–H4; formed O2–H4
barrier 177 ± 1 kJ/mol, energy change -2 ± 1 kJ/mol

O/C(C=[CH2:1])=[CH:2]\C(O)O>>OC1=C[CH2:1][CH:2]1C(O)O
formed C1–C2
barrier 193 ± 1 kJ/mol, energy change 34 ± 1 kJ/mol

C=C/C([OH:1])=[CH:2]/C(O)[OH:3]>>C=CC(=[O:1])[CH2:2]C(O)[OH:3]
broken O1–H4, O3–H5; formed C2–H5, O3–H4
barrier 234 ± 1 kJ/mol, energy change -32 ± 1 kJ/mol